[R]CC(=O)OC(=O)CCl: computed barriers for 5 substituents R (gas phase, no zero-point energy; lowest routes found; from a machine-learned potential, ±0.8 kcal/mol)

R = oxiranyl: O=C(CCl)OC(=O)CC1CO1 → O=C(O)CC1CO1.O=C=CCl

barrier, kcal/mol
NCC(=O)OC(=O)CCl → NCC(=O)O.O=C=CCl: 39.3
CC(C)CC(=O)OC(=O)CCl → CC(C)CC(=O)O.O=C=CCl: 37.9
CC(=O)OC(=O)CCl → CC(=O)O.O=C=CCl: 39.6
O=C(CCl)OC(=O)CC1CO1 → O=C(O)CC1CO1.O=C=CCl: 41.2
CC(C)(C)CC(=O)OC(=O)CCl → CC(C)(C)CC(=O)O.O=C=CCl: 38.1